Computed reactions, easiest found (gas phase, electronic energies; relative to separate molecules; closed-shell steps only; from a machine-learned potential)

From C=C/C=C/OC.CSC1CS1

| product | reaction energy (kcal/mol) | barrier (kcal/mol) |
|---|---|---|
| COC/C=C\CC1(SC)CS1 | -16.7 ± 0.8 | 52.1 ± 2.2 |

From C=C/C=C/OC.FC1CS1

| product | reaction energy (kcal/mol) | barrier (kcal/mol) |
|---|---|---|
| C/C=C\[C@H](OC)[C@@]1(F)CS1 | -20.5 ± 0.7 | 50.8 ± 0.7 |
| C=C[C@H](COC)[C@@]1(F)CS1 | -18.5 ± 0.7 | 66.5 ± 2.1 |

From C=C/C=C\OC.[SiH3]C1CS1

| product | reaction energy (kcal/mol) | barrier (kcal/mol) |
|---|---|---|
| COC/C=C\C[SiH2]C1CS1 | -25.7 ± 0.7 | 32.0 ± 0.7 |
| C/C=C\[C@H](OC)[SiH2][C@@H]1CS1 | -24.0 ± 0.7 | 33.4 ± 0.7 |

From C=C/C=C\OC.OCC1CS1

| product | reaction energy (kcal/mol) | barrier (kcal/mol) |
|---|---|---|
| C/C=C\[C@H](OC)[C@@]1(CO)CS1 | -20.1 ± 0.8 | 57.2 ± 0.8 |

From C=CC(=C)OC.NC1CS1

| product | reaction energy (kcal/mol) | barrier (kcal/mol) |
|---|---|---|
| CO/C(C)=C\CSCC=N | -21.2 ± 0.7 | 30.5 ± 0.7 |
| COC1=CCSC(N)CC1 | -34.9 ± 0.7 | 53.7 ± 0.7 |

From C=CC(=C)OC.N#CC1CS1

| product | reaction energy (kcal/mol) | barrier (kcal/mol) |
|---|---|---|
| C=C(OC)C(C)[S+]1C[C-]1C#N | 24.7 ± 0.8 | 41.2 ± 0.8 |
| C=CC(C)(N=C=C1CS1)OC | 18.4 ± 0.8 | 47.7 ± 0.8 |
| C=CC1(OC)CN=C=CCS1 | 11.4 ± 0.8 | 48.5 ± 0.8 |
| CO/C(C)=C\CC1(C#N)CS1 | -24.8 ± 0.8 | 60.1 ± 0.8 |
| C=CC(=O)C/C(=N\C)C1CS1 | -23.7 ± 0.8 | 67.3 ± 2.1 |

From BrC1CS1.C=CC(=C)OC

| product | reaction energy (kcal/mol) | barrier (kcal/mol) |
|---|---|---|
| C=C/C(CC(Br)C[S-])=[O+]/C | 17.5 ± 2.1 | 37.0 ± 0.7 |
| COC1=CCSC(Br)CC1 | -37.0 ± 0.7 | 46.0 ± 0.7 |
| CO/C(=C\CC1CS1)CBr | -23.6 ± 0.7 | 46.1 ± 0.8 |
| CO/C(C)=C/CC1(Br)CS1 | -25.9 ± 0.7 | 48.9 ± 0.7 |

From C=CC(=C)OC.CC1CS1

| product | reaction energy (kcal/mol) | barrier (kcal/mol) |
|---|---|---|
| C=CCSC(C)C(=C)OC | -15.8 ± 0.7 | 57.2 ± 2.1 |
| C=C[C@](C)(OC)[C@]1(C)CS1 | -17.6 ± 0.7 | 80.6 ± 0.7 |